Easiest reactions found, calculated (electronic energies, gas phase; products apart)

reaction, reaction energy, barrier (kJ/mol)
CN/C=C(/F)CS -> C=C(F)/C=N/C.S | 51 ± 2 | 128 ± 2
CN/C=C(/F)CS -> C/N=C/C(F)CS | -31 ± 2 | 163 ± 2
CN/C=C(/F)CS -> CNCC1(F)CS1 | -12 ± 2 | 234 ± 2
CN/C=C(/F)CS -> CNC=C=CS.F | 91 ± 2 | 303 ± 2
CN/C=C(/F)CS -> CNC#CCS.F | 114 ± 2 | 307 ± 2
CCC#C[C@@]1(Cl)O[C@@H]1S -> CCC#CC(O)(Cl)C=S | -60 ± 3 | 173 ± 3
CCC#C[C@@]1(Cl)O[C@@H]1S -> CCC#CC(Cl)C(=O)S | -119 ± 3 | 210 ± 9
CCC#C[C@@]1(Cl)O[C@@H]1S -> CC=C=C=C(Cl)C(O)S | -26 ± 3 | 251 ± 3
CCBOC -> BOC.C=C | 149 ± 1 | 205 ± 1
CCBOC -> CCB1CO1.[H][H] | 174 ± 1 | 271 ± 1
CCBOC -> C/C=B/OC.[H][H] | 246 ± 1 | 291 ± 2
CCBOC -> C.CCB=O | -64 ± 2 | 337 ± 1
CCBOC -> B=O.C.C=C | 92 ± 2 | 346 ± 2
CCBOC -> B=O.CCC | -6 ± 1 | 368 ± 8
N[C@@H]1CO[C@@]1(F)[C@H](S)N=O -> N[C@@H]1CO[C@@]1(F)[C@H]([S-])[NH+]=O | 49 ± 3 | 112 ± 3
N[C@@H]1CO[C@@]1(F)[C@H](S)N=O -> NC1=C(F)OC1.O/N=C/S | 97 ± 3 | 229 ± 3
N[C@@H]1CO[C@@]1(F)[C@H](S)N=O -> N[C@@H]1CS[C@H](N=O)[C@@]1(O)F | -122 ± 3 | 252 ± 3
N[C@@H]1CO[C@@]1(F)[C@H](S)N=O -> C=CN.O=NC(S)C(=O)F | 1 ± 3 | 268 ± 3
N[C@@H]1CO[C@@]1(F)[C@H](S)N=O -> C=O.N/C=C(\F)C(S)N=O | 76 ± 3 | 315 ± 3